Easiest computed reactions found for O/C=C/C1CCC1, by partner (gas phase, no zero-point energy; relative to separate molecules; from a machine-learned potential)

phosphaethene: CPC(C=O)C1CCC1, barrier 0.34 ± 0.03 eV, ΔE -1.66 ± 0.03 eV
methyl vinyl ether: CO[C@@H](C)[C@@H](C=O)C1CCC1, barrier 1.17 ± 0.02 eV, ΔE -1.26 ± 0.02 eV
vinyl alcohol: O=CCC(O)CC1CCC1, barrier 1.24 ± 0.02 eV, ΔE -1.39 ± 0.02 eV
cyclopentadiene: O=C[C@@H](C1CCC1)[C@@H]1C=CCC1, barrier 1.28 ± 0.02 eV, ΔE -1.18 ± 0.02 eV
imidazole: O=C[C@@H](C1CCC1)[C@@H]1CNC=N1, barrier 1.51 ± 0.04 eV, ΔE -0.48 ± 0.04 eV
hydrogen fluoride: OC(F)CC1CCC1, barrier 1.65 ± 0.02 eV, ΔE -0.84 ± 0.02 eV